Lowest calculated barriers found (gas phase, no zero-point energy; relative to separate molecules; products apart, ions in contact; from a machine-learned potential, ±2 kJ/mol)

# OC1=C(O)ON1.S=C1CN=CO1
  O=C1ON[C@]1(O)[C@H]1NCC(=S)O1   barrier 27 kJ/mol   ΔE = -223 kJ/mol
  OC1NOC1=[OH+].[S-]c1cnco1   barrier 96 kJ/mol   ΔE = +31 kJ/mol
  O/C=N\CC(=S)OC1=C(O)NO1   barrier 171 kJ/mol   ΔE = -6 kJ/mol

# C[C@H]1[C@@H](O)C(=O)[C@@H]1CCl
  C=CC(CCl)/C(O)=C/O   barrier 192 kJ/mol   ΔE = +33 kJ/mol
  C/C=C\O.O=C=CCCl   barrier 195 kJ/mol   ΔE = +99 kJ/mol
  C/C=C/CCl.O=C=CO   barrier 215 kJ/mol   ΔE = +163 kJ/mol
  C=C1C(=O)[C@H](O)[C@@H]1C.Cl   barrier 257 kJ/mol   ΔE = +77 kJ/mol

# C=C=COC(=O)F
  C#CCOC(=O)F   barrier 175 kJ/mol   ΔE = -2 kJ/mol
  C#CCF.O=C=O   barrier 247 kJ/mol   ΔE = -34 kJ/mol
  O=C(F)OC1=CC1   barrier 266 kJ/mol   ΔE = +91 kJ/mol
  C=C=CF.O=C=O   barrier 273 kJ/mol   ΔE = -32 kJ/mol
  C#CC=O.O=CF   barrier 343 kJ/mol   ΔE = +94 kJ/mol

# C/N=C(/N)C(C)(C)O
  CNC(=N)C(C)(C)O   barrier 179 kJ/mol   ΔE = -30 kJ/mol
  C=C(C)/C(N)=N\C.O   barrier 289 kJ/mol   ΔE = +53 kJ/mol
  C=NC(N)=C(C)C.O   barrier 323 kJ/mol   ΔE = +81 kJ/mol

# C=CC/C=C(\CO)CCN
  C=CCCC(=C)CO.C=N   barrier 223 kJ/mol   ΔE = +92 kJ/mol
  NCCC1=CCCCOC1   barrier 268 kJ/mol   ΔE = -42 kJ/mol
  C=CCCC1(CCN)CO1   barrier 300 kJ/mol   ΔE = +33 kJ/mol
  NCCC1(CO)C=CCC1   barrier 418 kJ/mol   ΔE = -75 kJ/mol

# C=C(C)[C@H]1OCC[C@@]1(O)OC
  COC(=O)CCOC=C(C)C   barrier 162 kJ/mol   ΔE = -51 kJ/mol
  C=C(C)C1OCCC1=O.CO   barrier 191 kJ/mol   ΔE = +42 kJ/mol
  C=C(C)C1=C(OC)CCO1.O   barrier 290 kJ/mol   ΔE = +68 kJ/mol
  C=C(C)[C@H]1OC[C@H](O)[C@@H]1OC   barrier 435 kJ/mol   ΔE = +27 kJ/mol